Computed activation energies (gas phase, electronic energies; relative to separate molecules; from a machine-learned potential)

reactant: CC/N=C1/[CH2:1][O+:2]1[BH-]1CC2=CN[C-:3]=[N+]12
product: CC/N=C1/[CH2:1][C:3]2=[N+]3[BH-](CC3=CN2)[O:2]1
bonds: broken C1-O2; formed C1-C3
barrier: 109 ± 9 kJ/mol

reactant: CPCC(=[CH2:1])[NH2:2].C[C:4](C(N)=O)=[CH2:3]
product: CPCC([CH2:1][C:4](C)(C(N)=O)[CH3:3])=[NH:2]
bonds: broken N2-H5; formed C1-C4, H5-C3
barrier: 129 ± 4 kJ/mol

reactant: CPC[C:2](N)=[CH2:1].NC(=O)C(=[CH2:3])[CH3:4]
product: CPC[C:2](N)([CH3:1])[CH2:3]C(C(N)=O)=[CH2:4]
bonds: broken C4-H5; formed C1-H5, C2-C3
barrier: 155 ± 4 kJ/mol

reactant: CC(C(N)=[O:4])=[CH2:3].CPC[C:2](N)=[CH2:1]
product: CPC[C:2]1(N)[CH2:1][O:4]C(N)=C(C)[CH2:3]1
bonds: formed C1-O4, C2-C3
barrier: 176 ± 4 kJ/mol

reactant: C=C(N)CP[CH3:1].CC(C(N)=[O:3])=[CH2:2]
product: C=C(N)CP[CH2:1][CH2:2]/C(C)=C(/N)[OH:3]
bonds: broken C1-H4; formed C1-C2, H4-O3
barrier: 244 ± 4 kJ/mol